Lowest calculated barriers found (gas phase, no zero-point energy; products apart, ions in contact; closed-shell steps only)

From C/C(N)=C(N)\N=C(/O)OF
→ CC(N)/C(N)=N\C(=O)OF: activation energy 57 ± 3 kJ/mol; energy change -98 ± 3 kJ/mol  ([1,5] hydrogen shift)
→ CC(N)=C=NC(=O)OF.N: activation energy 111 ± 3 kJ/mol; energy change +108 ± 3 kJ/mol  (loss of ammonia)


From COCO/C(=[O+]\C)C1CO1
→ C=O.CO/C(=[O+]\C)C1CO1: activation energy 272 ± 2 kJ/mol; energy change +51 ± 2 kJ/mol  (loss of formaldehyde)
→ COCO/C(=[O+]\C)C(C)=O: activation energy 292 ± 9 kJ/mol; energy change -86 ± 2 kJ/mol
→ C/[O+]=C(\COCO)C1CO1: activation energy 399 ± 2 kJ/mol; energy change +48 ± 2 kJ/mol


From CC[C@@H](OC)[C@H](F)CCN
→ CC/C(=C\CCN)OC.F: activation energy 255 ± 3 kJ/mol; energy change +41 ± 3 kJ/mol  (loss of hydrogen fluoride)
→ C=C[C@@H](F)[C@@H](CC)OC.N: activation energy 270 ± 3 kJ/mol; energy change +67 ± 3 kJ/mol  (loss of ammonia)
→ C.CCC(=O)C(F)CCN: activation energy 377 ± 9 kJ/mol; energy change -21 ± 3 kJ/mol  (loss of methane)
→ C=N.CC[C@@H](OC)[C@@H](C)F: activation energy 439 ± 3 kJ/mol; energy change +87 ± 3 kJ/mol